Retro-[2+2] cycloaddition, calculated (gas phase, no zero-point energy; products apart; closed-shell steps only; machine-learned potential)

(barrier, reaction energy; kcal/mol)
CS[C@]1(C)O[C@@H](F)[C@@H]1C | C/C=C/F.CSC(C)=O | 66.3 ± 0.6 | 4.6 ± 0.6
C[C@H](O)[C@@]1(C=O)ONS1 | CC(O)C(=O)C=O.N=S | 27.6 ± 0.7 | -15.2 ± 2.1
C=C1SCN1C | C=C=NC.C=S | 42.6 ± 0.5 | 29.4 ± 0.5
C1CC2(CO2)O1 | C=C.O=C1CO1 | 59.4 ± 0.3 | 6.0 ± 0.2
O=C=C(S)C1BON1 | B=O.N=CC(S)=C=O | 27.2 ± 0.6 | -43.3 ± 0.6
C=C[C@H]1O[C@H]([C@H](C)O)S1 | C=CC=S.CC(O)C=O | 42.4 ± 0.7 | 5.1 ± 0.6